Computed reactions, easiest found (electronic energies, gas phase; reactants and products apart; closed-shell steps only)

Reactant: C=C/C(=C\C)C(=C=S)CC
Product: C=C/C(CC)=C1\C(=S)C1C
Reaction energy: 71 ± 3 kJ/mol
Barrier: 261 ± 9 kJ/mol

Reactant: C=C/C(=C\C)C(=C=S)CC
Product: C=C.C=CC(=C=C=S)CC
Reaction energy: 138 ± 3 kJ/mol
Barrier: 282 ± 3 kJ/mol

Reactant: C=C/C(=C\C)C(=C=S)CC
Product: C/C=C1/C(=C=S)CCC1C
Reaction energy: -75 ± 3 kJ/mol
Barrier: 295 ± 9 kJ/mol

Reactant: C[C@@H]([C@H](C)F)[C@@H](C)SN
Product: C=C[C@@H](C)[C@H](C)F.[NH3+][S-]
Reaction energy: 171 ± 3 kJ/mol
Barrier: 200 ± 3 kJ/mol

Reactant: C[C@@H]([C@H](C)F)[C@@H](C)SN
Product: C/C=C(\C)C(C)SN.F
Reaction energy: 54 ± 3 kJ/mol
Barrier: 249 ± 3 kJ/mol

Reactant: C[C@@H]([C@H](C)F)[C@@H](C)SN
Product: C=C[C@H](C)[C@@H](C)SN.F
Reaction energy: 68 ± 3 kJ/mol
Barrier: 251 ± 3 kJ/mol

Reactant: C=C=C(Br)C#N.O=C1CNNS1
Product: C#C[C@@](Br)(C#N)[C@]1(O)CNNS1
Reaction energy: -3 ± 4 kJ/mol
Barrier: 155 ± 4 kJ/mol

Reactant: C=C=C(Br)C#N.O=C1CNNS1
Product: C=C1OC2(CNNS2)N=C=C1Br
Reaction energy: 94 ± 4 kJ/mol
Barrier: 158 ± 4 kJ/mol

Reactant: C=C=C(Br)C#N.O=C1CNNS1
Product: C=C=C(Br)C(=N)OC1=CNNS1
Reaction energy: 41 ± 4 kJ/mol
Barrier: 177 ± 4 kJ/mol

Reactant: C=C=C(Br)C#N.O=C1CNNS1
Product: C=C=C(Br)C(=N)N1CC(=O)SN1
Reaction energy: -53 ± 4 kJ/mol
Barrier: 221 ± 4 kJ/mol

Reactant: BC1=CNCN1.CCSC(O)F
Product: B[C@@H]1NCN[C@H]1O[C@@H](F)SCC
Reaction energy: -11 ± 4 kJ/mol
Barrier: 142 ± 4 kJ/mol

Reactant: CN[C@@H](B(C)S)[C@H](NO)OC
Product: CNCB(C)S.CO/C=N/O
Reaction energy: 27 ± 3 kJ/mol
Barrier: 430 ± 3 kJ/mol

Reactant: CC1=C(CBr)N[SiH2]O1
Product: C=C1N[SiH2]OC1(C)Br
Reaction energy: -5 ± 2 kJ/mol
Barrier: 128 ± 3 kJ/mol

Reactant: CC1=C(CBr)N[SiH2]O1
Product: Br.C=C1N[SiH2]OC1=C
Reaction energy: 79 ± 2 kJ/mol
Barrier: 129 ± 2 kJ/mol

Reactant: CC1=C(CBr)N[SiH2]O1
Product: CC1=C([CH-]Br)[NH2+][SiH2]O1
Reaction energy: 276 ± 2 kJ/mol
Barrier: 323 ± 2 kJ/mol

Reactant: CC1=C(CBr)N[SiH2]O1
Product: C=C=C(CBr)N[SiH2]O
Reaction energy: 86 ± 2 kJ/mol
Barrier: 327 ± 2 kJ/mol

Reactant: CC1=C(CBr)N[SiH2]O1
Product: CC1=C(CBr)[N-][SiH2][OH+]1
Reaction energy: 261 ± 2 kJ/mol
Barrier: 337 ± 2 kJ/mol

Reactant: C=C1C#CC(=O)OC1
Product: C=C=C=C=C=O.C=O
Reaction energy: 103 ± 2 kJ/mol
Barrier: 149 ± 2 kJ/mol

Reactant: C=CN(CC)C(C)(O)O
Product: C/C=N/CC.CC(=O)O
Reaction energy: -31 ± 3 kJ/mol
Barrier: 123 ± 3 kJ/mol

Reactant: C=CN(CC)C(C)(O)O
Product: C=CN(CC)C(C)=O.O
Reaction energy: -26 ± 3 kJ/mol
Barrier: 153 ± 3 kJ/mol

Reactant: C=CN(CC)C(C)(O)O
Product: C=CNCC.CC(=O)O
Reaction energy: -13 ± 3 kJ/mol
Barrier: 164 ± 3 kJ/mol

Reactant: C=CN(CC)C(C)(O)O
Product: C/C=N\C(C)(O)O.C=C
Reaction energy: 82 ± 3 kJ/mol
Barrier: 267 ± 3 kJ/mol